Computed reactant, transition state and product (gas phase, no zero-point energy; ±0.6 kcal/mol)

CC#CC1COCOOS1 → C=C(C#CC)SOOCO

Start (Å)
C 2.93 0.24 -2.64
C 1.73 0.33 -1.82
C 0.73 0.41 -1.14
C -0.47 0.44 -0.33
C -0.15 0.34 1.17
O -1.31 0.61 1.94
C -2.04 -0.49 2.38
O -2.09 -1.56 1.47
O -2.66 -0.99 0.20
S -1.46 -0.98 -0.91
H 2.83 0.86 -3.53
H 3.11 -0.79 -2.95
H 3.80 0.59 -2.08
H -1.04 1.35 -0.49
H 0.57 1.12 1.41
H 0.28 -0.64 1.41
H -3.03 -0.11 2.61
H -1.58 -0.97 3.25

Saddle point (Å), 63.9 kcal/mol above the start
C 2.51 1.35 -2.86
C 1.62 0.70 -1.90
C 0.88 0.16 -1.11
C -0.00 -0.47 -0.18
C 0.33 -0.58 1.25
O -0.92 0.32 1.77
C -2.11 -0.38 2.20
O -2.32 -1.57 1.54
O -2.49 -1.21 0.07
S -1.12 -1.70 -0.73
H 1.97 2.05 -3.48
H 2.99 0.62 -3.51
H 3.30 1.89 -2.34
H -0.96 0.45 0.63
H 1.18 -0.01 1.59
H 0.20 -1.54 1.73
H -2.92 0.33 2.05
H -2.00 -0.65 3.25

Product (Å), +4.5 kcal/mol from the start
C 1.12 2.11 -1.82
C 1.06 0.82 -1.15
C 1.04 -0.26 -0.61
C 0.94 -1.53 0.03
C 1.90 -2.09 0.78
O -1.06 0.90 1.48
C -2.27 0.25 1.27
O -2.16 -1.14 1.17
O -1.69 -1.38 -0.26
S -0.52 -2.48 -0.29
H 0.11 2.49 -2.01
H 1.63 2.02 -2.77
H 1.65 2.84 -1.21
H -0.53 0.84 0.68
H 2.86 -1.60 0.89
H 1.74 -3.04 1.27
H -2.78 0.62 0.38
H -2.88 0.40 2.15

Changing bonds at start, saddle and product (Å; atoms numbered as listed): C4-H14 1.09, 1.56, 2.86; C5-O6 1.41, 1.62, 4.26; O6-H14 2.55, 1.15, 0.96


PC1=C(Cl)P(S)N1 → N=C(P)/C(Cl)=P/S (ring opening)

Start (Å)
P -0.36 -0.80 2.34
C -0.04 -0.10 0.70
N -0.93 0.82 0.05
P 0.37 1.30 -1.06
S -0.17 0.48 -2.91
C 1.01 -0.12 -0.16
Cl 2.40 -1.09 -0.23
H 0.71 -1.72 2.29
H -1.34 -1.74 1.92
H -1.31 1.55 0.65
H -0.06 1.63 -3.57

Saddle point (Å), 18.1 kcal/mol above the start
P -0.14 -0.57 2.43
C -0.33 -0.11 0.68
N -1.37 0.61 0.22
P 0.24 1.23 -1.24
S 0.68 0.61 -3.19
C 0.63 -0.18 -0.33
Cl 1.89 -1.33 -0.51
H 0.93 -1.47 2.25
H -1.13 -1.58 2.45
H -1.83 1.14 0.96
H 0.70 1.85 -3.69

Product (Å), +5.5 kcal/mol from the start
P 0.03 -0.48 2.37
C -0.59 0.04 0.71
N -1.73 0.61 0.58
P 0.20 1.27 -1.55
S 1.49 0.62 -3.06
C 0.25 -0.05 -0.51
Cl 1.19 -1.47 -0.74
H 1.11 -1.29 1.96
H -0.86 -1.56 2.51
H -2.19 0.74 1.48
H 1.38 1.79 -3.71

Changing bonds at start, saddle and product (Å; atoms numbered as listed): N3-P4 1.78, 2.27, 2.95